Calculated start, saddle point and product (gas phase, no zero-point energy; ±0.6 kcal/mol)

FC(F)(F)/C=C\[C@H]1C[C@H]1c1ccco1 → FC(F)(F)C=C=CCCc1ccco1

Reactant (Å):
C -0.520 1.971 0.103
C -0.425 0.821 1.054
C 0.679 1.058 0.023
C 0.815 0.160 -1.130
C 1.960 -0.213 -1.705
C -1.355 -0.310 0.979
C -1.679 -1.276 1.875
C -2.667 -2.100 1.244
C -2.865 -1.572 0.015
O -2.076 -0.475 -0.167
C 3.308 0.230 -1.240
F 3.427 1.566 -1.174
F 4.262 -0.206 -2.072
F 3.612 -0.235 -0.018
H -0.366 2.968 0.486
H -1.251 1.881 -0.687
H -0.128 1.048 2.068
H 1.595 1.446 0.439
H -0.105 -0.232 -1.544
H 1.971 -0.883 -2.551
H -1.266 -1.386 2.862
H -3.161 -2.964 1.652
H -3.500 -1.834 -0.811

Transition state (Å), 54.3 kcal/mol above it:
C -0.436 1.714 -0.048
C -0.578 0.454 0.757
C 0.855 1.588 -0.801
C 1.400 0.364 -0.742
C 2.579 -0.262 -1.086
C -1.720 -0.388 0.663
C -2.227 -1.365 1.484
C -3.338 -1.932 0.804
C -3.437 -1.270 -0.378
O -2.465 -0.329 -0.486
C 3.888 0.107 -0.490
F 3.899 1.338 0.029
F 4.869 0.049 -1.406
F 4.253 -0.733 0.499
H -0.404 2.578 0.621
H -1.278 1.864 -0.726
H -0.071 0.426 1.713
H 1.283 2.406 -1.365
H 0.547 -0.250 -0.104
H 2.582 -1.200 -1.624
H -1.841 -1.630 2.453
H -3.983 -2.723 1.143
H -4.112 -1.344 -1.209

Product (Å), at +5.5 kcal/mol:
C -0.429 1.129 -0.706
C -0.379 -0.254 -0.065
C 0.907 1.615 -1.195
C 2.009 0.916 -1.150
C 3.104 0.205 -1.096
C -1.709 -0.693 0.422
C -2.220 -0.934 1.656
C -3.592 -1.306 1.463
C -3.806 -1.260 0.127
O -2.670 -0.887 -0.526
C 4.010 0.225 0.090
F 3.536 0.966 1.090
F 5.220 0.707 -0.229
F 4.205 -1.014 0.563
H -0.822 1.852 0.013
H -1.128 1.120 -1.545
H 0.309 -0.244 0.781
H 0.958 2.616 -1.606
H 0.009 -0.978 -0.786
H 3.418 -0.438 -1.907
H -1.686 -0.859 2.585
H -4.314 -1.570 2.214
H -4.662 -1.455 -0.492

Changing bonds at start, saddle and product (Å; atoms numbered as listed): C2-C3 1.53, 2.40, 2.53; C4-H19 1.08, 1.23, 2.78; C2-H19 2.82, 1.58, 1.09


CNCC(C)(C)P → C=C(C)C.CNP

Reactant (Å):
C -0.486 2.557 -0.563
N -1.113 1.405 0.065
C -0.190 0.546 0.795
C 0.116 -0.784 0.091
C 0.722 -0.537 -1.289
C 1.099 -1.564 0.959
P -1.496 -1.697 -0.164
H 0.198 2.226 -1.343
H -1.248 3.176 -1.031
H 0.086 3.178 0.140
H -1.848 1.720 0.679
H 0.767 1.062 0.964
H -0.601 0.322 1.784
H 0.037 0.020 -1.926
H 1.654 0.028 -1.196
H 0.954 -1.483 -1.782
H 2.022 -0.991 1.090
H 1.357 -2.516 0.498
H 0.684 -1.767 1.945
H -0.906 -2.969 -0.373
H -1.743 -1.965 1.206

Transition state (Å), 56.5 kcal/mol above it:
C -1.478 1.971 -0.519
N -1.190 0.867 0.412
C 0.526 0.655 0.768
C 0.881 -0.555 0.112
C 1.581 -0.487 -1.222
C 1.210 -1.777 0.925
P -1.402 -0.791 -0.367
H -0.782 1.895 -1.353
H -2.497 1.908 -0.896
H -1.334 2.927 -0.021
H -1.764 0.957 1.247
H 0.897 1.598 0.370
H 0.499 0.646 1.855
H 1.371 0.448 -1.744
H 2.670 -0.575 -1.122
H 1.252 -1.298 -1.878
H 2.290 -1.946 1.003
H 0.783 -2.680 0.470
H 0.808 -1.710 1.938
H -1.428 -1.586 0.796
H -2.830 -0.498 -0.220

Product (Å), at +9.9 kcal/mol:
C -1.979 1.916 -0.544
N -2.187 0.834 0.407
C 1.346 0.704 0.920
C 1.616 -0.402 0.226
C 1.926 -0.371 -1.240
C 1.612 -1.761 0.860
P -1.914 -0.753 -0.131
H -1.051 1.732 -1.084
H -2.784 2.021 -1.278
H -1.876 2.858 -0.009
H -2.972 0.987 1.018
H 1.351 1.678 0.448
H 1.103 0.663 1.973
H 1.960 0.648 -1.621
H 2.886 -0.850 -1.442
H 1.165 -0.925 -1.795
H 2.593 -2.231 0.765
H 0.895 -2.413 0.358
H 1.353 -1.708 1.916
H -1.754 -1.389 1.121
H -3.228 -1.270 -0.311

Changing bonds at start, saddle and product (Å; atoms numbered as listed): N2-C3 1.46, 1.77, 3.57; C4-P7 1.87, 2.34, 3.57; N2-P7 3.13, 1.84, 1.70


CNC(S)CC(C)C → C[NH2+]C([S-])CC(C)C ([1,3] hydrogen shift)

Reactant (Å):
C -1.544 1.315 -2.693
N -1.593 0.735 -1.359
C -0.358 0.101 -0.943
S -0.108 -1.463 -1.847
C -0.380 -0.085 0.568
C 0.830 -0.768 1.197
C 2.136 -0.062 0.850
C 0.644 -0.831 2.708
H -0.717 2.024 -2.824
H -1.428 0.519 -3.425
H -2.480 1.830 -2.891
H -1.825 1.452 -0.683
H 0.523 0.688 -1.235
H -1.222 -2.046 -1.385
H -0.483 0.912 1.017
H -1.287 -0.639 0.821
H 0.881 -1.788 0.811
H 2.968 -0.518 1.386
H 2.093 0.991 1.138
H 2.359 -0.117 -0.214
H -0.292 -1.324 2.971
H 1.459 -1.376 3.182
H 0.623 0.175 3.134

Transition state (Å), 27.1 kcal/mol above it:
C -1.611 1.220 -2.594
N -1.677 0.352 -1.416
C -0.332 -0.111 -0.911
S -0.359 -1.768 -1.668
C -0.311 -0.087 0.604
C 0.934 -0.724 1.213
C 2.212 -0.042 0.738
C 0.841 -0.692 2.733
H -1.108 2.159 -2.369
H -1.057 0.683 -3.361
H -2.617 1.421 -2.952
H -2.246 0.756 -0.677
H 0.442 0.534 -1.327
H -1.772 -0.893 -1.758
H -0.386 0.953 0.948
H -1.193 -0.625 0.964
H 0.954 -1.765 0.880
H 3.081 -0.473 1.234
H 2.191 1.025 0.972
H 2.357 -0.156 -0.336
H -0.063 -1.189 3.084
H 1.698 -1.191 3.186
H 0.825 0.337 3.096

Product (Å), at +16.4 kcal/mol:
C -1.583 1.017 -2.771
N -1.601 0.496 -1.386
C -0.240 -0.094 -0.941
S -0.064 -1.637 -1.786
C -0.311 -0.155 0.580
C 0.939 -0.742 1.226
C 2.188 0.048 0.858
C 0.759 -0.796 2.738
H -0.945 1.894 -2.798
H -1.169 0.222 -3.386
H -2.591 1.272 -3.080
H -1.930 1.205 -0.731
H 0.482 0.665 -1.257
H -2.210 -0.324 -1.346
H -0.472 0.857 0.983
H -1.173 -0.772 0.854
H 1.044 -1.756 0.836
H 3.059 -0.349 1.379
H 2.081 1.098 1.143
H 2.391 -0.004 -0.211
H -0.137 -1.354 3.011
H 1.613 -1.276 3.214
H 0.669 0.211 3.153

Bond lengths, start to saddle to product (Å; atoms in order): S4-H14 1.34, 1.66, 2.55; N2-H14 2.81, 1.30, 1.02